Calculated relative energies of isomers, eV (gas phase, electronic energies; best shapes found; from a machine-learned potential, ±0.03 eV)

isomer,energy
C[C@]12C[C@]3(C)[C@H](S1)[C@]3(C)C2,0.00
CC1=C[C@@]2(C)C[C@@](S)(C1)C2,0.59
CC(=S)CC(C)=C=C(C)C,1.54
CC1=C=C(C)CC(C)(S)C1,2.04

---

isomer,energy
C/C=C/C(Cl)=C/Br,0.00
C=C(Cl)/C(Br)=C/C,0.09
CC=C=C(Cl)CBr,0.64
CC1C(Cl)=C1CBr,1.46

---

isomer,energy
C/N=C(C)/N=C\C(C)C,0.00
C=CC(C)/N=C(/C)NC,0.02
C=CC(C)N/C(C)=N/C,0.03
C/N=C(\C)N1[C@H](C)[C@H]1C,0.46
C/C=[N+]([CH-]C)/C(C)=N/C,1.82

---

isomer,energy
C/C=C(/OCC)N(C)C,0.00
C=CC(OCC)N(C)C,0.20
CCOC1(N(C)C)CC1,0.46

---

isomer,energy
C[C@]1(CBF)OP(F)[C@@H]1F,0.00
BOP(F)C(F)(F)C(=C)C,0.82
CC1(CBF)OPC1(F)F,1.27
CC1(C(F)(F)PF)CBO1,1.43
BCC1(C)OP(F)C1(F)F,2.07

---

isomer,energy
C/N=C1/CO/C(=C(/F)Cl)C1,0.00
F/C(Cl)=C1\CC2(CN2)CO1,0.53
C/C(OCC1=NC1)=C(\F)Cl,1.56